Lowest calculated barriers found (gas phase, electronic energies; reactants and products apart; closed-shell steps only)

# O=CNC1C=CC1
* C=C/C=C/NC=O, barrier 113 ± 2 kJ/mol; energy change -60 ± 2 kJ/mol
* C=C/C=C\NC=O, barrier 170 ± 2 kJ/mol; energy change -57 ± 2 kJ/mol
* O/C=N/C1C=CC1, barrier 197 ± 2 kJ/mol; energy change 49 ± 2 kJ/mol
* C1=CCC1.N=C=O, barrier 293 ± 2 kJ/mol; energy change 36 ± 2 kJ/mol
* C1=N[C@H]2CC[C@H]2O1, barrier 314 ± 2 kJ/mol; energy change -18 ± 2 kJ/mol
* C=CC/C=N/C=O, barrier 356 ± 2 kJ/mol; energy change -3 ± 2 kJ/mol

# C#C/C(=C\O)OCCC
* C=C=C(C=O)OCCC, barrier 154 ± 2 kJ/mol; energy change -34 ± 2 kJ/mol
* C=C=C=CO.CCC=O, barrier 241 ± 2 kJ/mol; energy change 54 ± 2 kJ/mol

# C/C=C(P)/C(Br)=C/S
* C/C=C(\P)C1(Br)CS1, barrier 203 ± 3 kJ/mol; energy change 6 ± 2 kJ/mol

# CC#C[C@H](C)[C@@H](C)/C=C/CN
* CC#C[C@H](C)[C@@H](C)C[C@H]1CN1, barrier 330 ± 3 kJ/mol; energy change 44 ± 3 kJ/mol

# NOC(F)C1=CNCC1
* F/C=C1\CCNC1.N=O, barrier 244 ± 3 kJ/mol; energy change 163 ± 9 kJ/mol
* F[C@H]1ON[C@@H]2NCC[C@H]21, barrier 264 ± 3 kJ/mol; energy change 12 ± 3 kJ/mol
* N=CC1(C(F)ON)CC1, barrier 307 ± 9 kJ/mol; energy change 52 ± 3 kJ/mol

# CC(C)(Br)CCl.O=C=C(O)C=O
* CC(C)(Br)C(Cl)C(=O)/C(O)=C\O, barrier 182 ± 4 kJ/mol; energy change -109 ± 4 kJ/mol
* CC(Br)(CCl)CC(=O)/C(O)=C\O, barrier 187 ± 4 kJ/mol; energy change -117 ± 4 kJ/mol

# C#CC1=CC1O.C=C=NCCl
* C=C(/N=C/Cl)C(=C)C1=CC1O, barrier 140 ± 3 kJ/mol; energy change -216 ± 3 kJ/mol

# CC12C=C1ONC2
* C=N.CC1=CC1=O, barrier 30 ± 2 kJ/mol; energy change -195 ± 2 kJ/mol

# O=C=C=CC#CC(O)CO
* C=O.O=C=C=CC=C=CO, barrier 200 ± 2 kJ/mol; energy change 74 ± 2 kJ/mol
* C#CC=C=C=O.O=CCO, barrier 344 ± 2 kJ/mol; energy change 69 ± 2 kJ/mol
* O=C=C=C/C=C1/OC1CO, barrier 344 ± 2 kJ/mol; energy change 1 ± 2 kJ/mol

# COC1(C#CO)CC=CC1=O
* CO[C@]12CC=C[C@@]1(O)C2=C=O, barrier 129 ± 2 kJ/mol; energy change -2 ± 2 kJ/mol
* C=O.O=C1C=CCC1=C=CO, barrier 180 ± 2 kJ/mol; energy change -5 ± 2 kJ/mol
* COC1=C=C(O)C=CC1.[C-]#[O+], barrier 245 ± 2 kJ/mol; energy change 5 ± 2 kJ/mol
* CO[C@]12CC[C@H](C1=O)C2=C=O, barrier 258 ± 2 kJ/mol; energy change -45 ± 2 kJ/mol
* C=CCC(=O)C(=C=C=O)OC, barrier 265 ± 9 kJ/mol; energy change -37 ± 2 kJ/mol
* CO[C@]12C[C@H](CC1=O)C2=C=O, barrier 274 ± 2 kJ/mol; energy change -45 ± 2 kJ/mol

# C=C(CO)N(S)SC
* C/C(CO)=N/S.C=S, barrier 158 ± 2 kJ/mol; energy change 39 ± 2 kJ/mol
* C/C(CO)=N\S.C=S, barrier 167 ± 2 kJ/mol; energy change 23 ± 2 kJ/mol
* C=C(CO)N([S-])[SH+]C, barrier 169 ± 2 kJ/mol; energy change 141 ± 2 kJ/mol
* CSN(S)C1(C)CO1, barrier 231 ± 2 kJ/mol; energy change 30 ± 2 kJ/mol
* C=C(CO)NS.C=S, barrier 258 ± 2 kJ/mol; energy change 74 ± 2 kJ/mol

# CC(N)(CN)C(N)N
* CC(N)(C=N)CN.N, barrier 251 ± 2 kJ/mol; energy change 56 ± 2 kJ/mol
* C=C(CN)C(N)N.N, barrier 348 ± 2 kJ/mol; energy change 90 ± 2 kJ/mol
* CC(=N)C(N)N.CN, barrier 416 ± 2 kJ/mol; energy change 91 ± 2 kJ/mol